Easiest reactions found, calculated (gas phase, no zero-point energy; products apart; closed-shell steps only)

# CC(C)(O)[SiH2]O
1. CC(C)[SiH](O)O; activation energy 1.98 ± 0.02 eV, ΔE = -2.02 ± 0.02 eV
2. CC1(C)O[SiH2]1.O; activation energy 2.23 ± 0.02 eV, ΔE = 1.67 ± 0.02 eV
3. C=C(C)[SiH2]O.O; activation energy 2.45 ± 0.02 eV, ΔE = 0.47 ± 0.02 eV
4. CC1(C)O[SiH]1O.[H][H]; activation energy 2.47 ± 0.02 eV, ΔE = 0.69 ± 0.02 eV
5. CC(C)=O.[OH2+][SiH2-]; activation energy 2.76 ± 0.02 eV, ΔE = 3.22 ± 0.02 eV
6. CC(C)=[SiH]O.O; activation energy 3.05 ± 0.02 eV, ΔE = 1.45 ± 0.02 eV
7. C.CC(=O)[SiH2]O; activation energy 3.76 ± 0.02 eV, ΔE = 0.44 ± 0.02 eV

# C=CCS/C=C\C#N
1. C=CCC(C#N)C=S; activation energy 1.46 ± 0.02 eV, ΔE = 0.16 ± 0.02 eV
2. C=CC[C@@H]1S[C@@H]1C#N; activation energy 2.94 ± 0.09 eV, ΔE = 0.00 ± 0.02 eV

# C=C1C=C(C)C1OC
1. C=C=C/C(C)=C/OC; activation energy 1.44 ± 0.01 eV, ΔE = 0.08 ± 0.01 eV
2. C=C1C=C(C)C1.C=O; activation energy 2.21 ± 0.01 eV, ΔE = 0.45 ± 0.01 eV
3. COC1=C(C)C=C1C; activation energy 3.72 ± 0.01 eV, ΔE = 1.23 ± 0.01 eV

# C=NC(=C=C=CC)NC
1. C=[NH+]C(=C=C=CC)[N-]C; activation energy 2.13 ± 0.03 eV, ΔE = 1.51 ± 0.09 eV

# OC1(CF)C=CCC1
1. FCC1=CC=CC1.O; activation energy 2.85 ± 0.02 eV, ΔE = 0.46 ± 0.02 eV
2. FCC1=CCC=C1.O; activation energy 2.89 ± 0.02 eV, ΔE = 0.48 ± 0.02 eV
3. F/C=C1\C=CCC1.O; activation energy 3.02 ± 0.02 eV, ΔE = 0.53 ± 0.02 eV
4. FC[C@@]12CCC[C@@H]1O2; activation energy 3.12 ± 0.02 eV, ΔE = 0.43 ± 0.02 eV
5. OC1(F)C=CCCC1; activation energy 3.37 ± 0.02 eV, ΔE = -0.56 ± 0.02 eV
6. CC/C=C\C(=O)CF; activation energy 3.67 ± 0.02 eV, ΔE = 0.30 ± 0.02 eV
7. C=CCCC(=O)CF; activation energy 3.83 ± 0.02 eV, ΔE = 0.36 ± 0.02 eV

# C=CC(S/C=C/C(C)=O)C(=O)OC
1. C/C=C(\S/C=C/C(C)=O)C(=O)OC; activation energy 3.80 ± 0.04 eV, ΔE = -0.22 ± 0.04 eV
2. C=CC(OC)S/C=C/C(C)=O.[C-]#[O+]; activation energy 4.23 ± 0.10 eV, ΔE = 0.92 ± 0.04 eV